Computed barriers for different R in [R]C1C=CCC1 with methanethiol (addition) (electronic energies, gas phase; relative to separate molecules; lowest routes found)

R = methylthio: CS.CSC1C=CCC1 → CS[C@@H]1CC[C@@H](SC)C1

| R | barrier (eV) | reaction energy (eV) |
|---|---|---|
| fluoro | 1.85 ± 0.02 | -0.99 ± 0.03 |
| methyl | 1.87 ± 0.03 | -0.95 ± 0.02 |
| difluoromethyl | 1.91 ± 0.03 | -0.95 ± 0.03 |
| dimethylphosphino | 1.92 ± 0.03 | -0.94 ± 0.03 |
| chloromethyl | 2.01 ± 0.03 | -0.96 ± 0.03 |
| methylthio | 2.26 ± 0.09 | -0.91 ± 0.03 |